Calculated barriers (gas phase, electronic energies; relative to the pair in contact; from a machine-learned potential, ±0.7 kcal/mol)

From CN(C)C1CS1.[CH2-]C#N

| product | barrier (kcal/mol) | kind |
|---|---|---|
| CN(C)C([S-])CCC#N | 6.2 |  |
| C=CN(C)C.N#CC[S-] | 15.8 |  |
| CC#N.CN(C)C1[CH-]S1 | 18.8 | hydrogen transfer between molecules |
| CC#N.CN(C)[C-]1CS1 | 19.2 | hydrogen transfer between molecules |
| CC#N.[CH2-]N(C)C1CS1 | 33.7 | hydrogen transfer between molecules |